Calculated reactions and barriers (electronic energies, gas phase; products apart)

CN[C:1](C)([OH:2])[N:3]=C=[C:4](C)C>>CN[C:1](C)=[O:2].C[CH:4](C)C#[N:3]
broken C1–N3, O2–H5; formed C4–H5
barrier 15.4 ± 0.7 kcal/mol, ΔE -30.9 ± 0.7 kcal/mol

CN[C:1](C)([OH:2])[N:3]=C=C(C)C>>CC(C)=C=[NH:3].CN[C:1](C)=[O:2]
broken C1–N3, O2–H4; formed N3–H4
barrier 31.9 ± 0.7 kcal/mol, ΔE -4.0 ± 0.7 kcal/mol

CC(C)=C=N[C:2](C)([NH:1]C)[OH:3]>>CC(C)=C=N[C:2](C)=[O:3].C[NH2:1]
broken N1–C2, O3–H4; formed N1–H4
barrier 38.8 ± 0.7 kcal/mol, ΔE 8.3 ± 0.7 kcal/mol

CC(C)=[C:4]=N[C:3](C)(O)[NH:2][CH3:1]>>CC(C)=[CH:4]/N=[C:3](\C)O.[CH2:1]=[NH:2]
broken C1–H5, N2–C3; formed C4–H5
barrier 44.0 ± 0.7 kcal/mol, ΔE 0.8 ± 0.7 kcal/mol

CC(C)=[C:4]=N[C:3](C)(O)[NH:2][CH3:1]>>CC(C)=[CH:4]/N=[C:3](/C)O.[CH2:1]=[NH:2]
broken C1–H5, N2–C3; formed C4–H5
barrier 49.0 ± 0.7 kcal/mol, ΔE 1.9 ± 0.7 kcal/mol

CC(C)=C=N[C:2](C)([NH:1]C)[OH:3]>>CC(C)=C=N/[C:2](C)=[N:1]/C.[OH2:3]
broken N1–H4, C2–O3; formed O3–H4
barrier 58.7 ± 0.7 kcal/mol, ΔE 12.5 ± 0.7 kcal/mol

C=CC1=N[CH:1](C)[C:2](=S)C(C)=N1>>C=CC(=N/C(C)=[C:2]=S)/N=[CH:1]/C
broken C1–C2
barrier 43.5 ± 0.8 kcal/mol, ΔE 28.6 ± 0.8 kcal/mol

C=CC1=N[CH:1]([CH3:2])C(=S)[C:3](C)=N1>>C=CC1=N[C:3](C)([CH3:2])C(=S)[CH:1]=N1
broken C1–C2; formed C2–C3
barrier 47.7 ± 0.8 kcal/mol, ΔE 2.9 ± 0.8 kcal/mol

C=[CH:1]C1=NC(C)C(=S)C(C)=[N:2]1>>C=[C:1]=C1[N-]C(C)C(=S)C(C)=[NH+:2]1
broken C1–H3; formed N2–H3
barrier 73.1 ± 0.8 kcal/mol, ΔE 49.5 ± 2.1 kcal/mol